Isomers by computed energy, kJ/mol (electronic energies, gas phase; best shapes found; machine-learned potential, ±3 kJ/mol)

| isomer | energy |
|---|---|
| CON(CO)C(C)C(=O)S | 0 |
| CON1CO[C@](O)(S)[C@H]1C | 12 |
| CON(CO)C(C)C(O)=S | 13 |

| isomer | energy |
|---|---|
| C=C(/C=C\CO)c1ccc(Cl)cc1 | 0 |
| Clc1ccc([C@@]23C[C@@H](CO2)C3)cc1 | 9 |
| OCC1C=C(c2ccc(Cl)cc2)C1 | 14 |